Computed reactions and their energies (gas phase, no zero-point energy; reactants and products apart; closed-shell steps only)

product, reaction energy (kcal/mol)

Start: CNN/C=C\C(F)(F)Cl
CN/N=C/C=C(F)F.Cl	10.8 ± 0.6
C=N.N=CCC(F)(F)Cl	-5.3 ± 0.6
CN/N=C/CC(F)(F)Cl	-9.8 ± 0.6

Start: C[C@@](N)(F)[C@@]12C[C@@H]1C(=O)CO2
CC(=N)[C@@]12C[C@@H]1C(=O)CO2.F	14.3 ± 0.8

Start: N#CN/C=C\O
N=c1[nH]cco1	-14.2 ± 0.4
C#N.N=CC=O	11.9 ± 0.4
N#C/N=C/C=O.[H][H]	29.5 ± 0.5

Start: C#CC(C)(Cl)N(N)CC
C=C=C(C)Cl.CCN=N	14.9 ± 0.6
C#CN.CC/N=C(\C)Cl	-1.2 ± 0.6
C=C1CCN(N)C1(C)Cl	-37.0 ± 0.6

Start: CCC(=O)N(S)C(C)F
CCC(=O)[NH+]([S-])C(C)F	21.9 ± 0.6
C=CN(S)C(=O)CC.F	17.2 ± 0.6
C=CF.CC/C(O)=N/S	35.7 ± 0.6
C/C=C(\O)N(S)C(C)F	22.8 ± 0.6

Start: CC[C@@]1(C)CC[C@@]1(C)O
CCC(C)CCC(C)=O	-14.9 ± 0.4
C.CCC1(C)CCC1=O	6.4 ± 0.4

Start: CO/N=C1/OC=C1N
CON=C=C(N)C=O	-14.5 ± 0.6
CO/N=C/OC=C=N	1.6 ± 0.6

Start: N=C1ON1Cl
O=C1NN1Cl	-15.6 ± 0.3
N=C(Cl)N=O	-24.0 ± 0.4

Start: CO[C@@H](C)[C@H](CO)SC
C=CC(CO)SC.CO	18.0 ± 0.6
C=C(SC)C(C)OC.O	13.0 ± 0.6
CO/C(C)=C/CO.CS	19.1 ± 0.6
COC(C)/C=C/O.CS	19.6 ± 0.6
C=O.COC(C)CSC	20.6 ± 0.6

Start: CCCC(=O)COCC
CCC/C(O)=C\OCC	11.3 ± 0.4
CC/C=C(/O)COCC	9.8 ± 0.4

Start: CCC1(C)C=CCOO1
CCC(C)(O)/C=C\C=O	-53.6 ± 0.4

Start: CNC(O)(F)S.CNP(C)S
CNP(C)OC(F)(S)NC.S	-0.5 ± 0.8